Calculated start, saddle point and product (gas phase, electronic energies; ±1.9 kJ/mol)

CCC#CNOC → C=O.CCC=C=N (loss of formaldehyde)

Reactant (Å):
C 2.7 0.1 -0.6
C 1.6 -0.8 -1.1
C 0.4 -0.8 -0.3
C -0.6 -0.8 0.4
N -1.7 -0.9 1.2
O -2.8 -0.1 0.6
C -2.5 1.2 0.5
H 2.3 1.1 -0.5
H 3.0 -0.3 0.4
H 3.6 0.0 -1.2
H 1.9 -1.9 -1.2
H 1.3 -0.5 -2.1
H -1.6 -0.5 2.1
H -1.6 1.4 -0.1
H -2.3 1.7 1.5
H -3.4 1.7 0.1

Transition state (Å), 96 kJ/mol above it:
C 2.2 0.5 -0.5
C 1.2 -0.5 -1.1
C 0.1 -0.8 -0.2
C -0.7 -1.4 0.5
N -1.8 -1.6 1.1
O -2.5 0.2 1.2
C -1.9 1.1 0.4
H 1.7 1.5 -0.2
H 2.6 0.1 0.5
H 3.0 0.7 -1.2
H 1.7 -1.4 -1.3
H 0.9 -0.1 -2.0
H -1.7 -1.6 2.1
H -0.9 0.5 -0.0
H -1.4 1.9 1.0
H -2.4 1.4 -0.5

Product (Å), at -180 kJ/mol:
C 2.0 0.6 -0.5
C 1.3 -0.5 -1.1
C -0.2 -0.4 -1.2
C -1.0 -1.1 -0.5
N -1.8 -1.8 0.0
O -2.0 -0.0 2.4
C -1.8 1.0 1.9
H 1.8 1.6 -1.0
H 1.6 0.8 0.6
H 3.1 0.5 -0.4
H 1.5 -1.5 -0.5
H 1.7 -0.7 -2.1
H -2.1 -1.5 0.9
H -0.6 0.4 -1.8
H -1.2 1.8 2.3
H -2.1 1.3 0.9

Bond lengths, start to saddle to product (Å; atoms in order): N5–O6 1.42, 1.94, 3.04; C7–H14 1.09, 1.19, 3.93; C3–H14 3.00, 1.67, 1.08


CC/C(F)=C/Cl → C/C=C(\F)CCl ([1,3] hydrogen shift)

Reactant (Å):
C 0.5 -1.0 1.3
C 0.7 -0.2 0.0
C -0.6 0.1 -0.7
F -1.1 -1.1 -1.1
C -1.1 1.2 -1.0
Cl -2.6 1.4 -1.8
H 0.1 -1.9 1.1
H -0.1 -0.4 2.0
H 1.5 -1.1 1.8
H 1.4 -0.7 -0.7
H 1.2 0.8 0.2
H -0.7 2.2 -0.6

Transition state (Å), 314 kJ/mol above it:
C 0.8 -1.1 1.2
C 0.5 -0.3 -0.0
C -0.8 -0.0 -0.4
F -1.9 -0.9 -0.3
C -0.9 1.3 -0.9
Cl -2.0 1.6 -2.2
H 0.9 -2.2 1.0
H 0.1 -1.0 2.0
H 1.8 -0.8 1.6
H 1.2 -0.4 -0.8
H 0.5 1.1 -0.5
H -0.8 2.1 -0.2

Product (Å), at -6 kJ/mol:
C 0.7 -1.6 1.0
C 0.5 -0.4 0.1
C -0.5 0.3 0.0
F -1.6 0.1 0.7
C -0.7 1.5 -0.8
Cl -1.8 1.3 -2.2
H 0.8 -2.5 0.4
H -0.2 -1.7 1.6
H 1.5 -1.6 1.6
H 1.4 -0.1 -0.5
H 0.3 1.8 -1.3
H -1.1 2.4 -0.3

Changing bonds at start, saddle and product (Å; atoms numbered as listed): C2–H11 1.09, 1.48, 2.65; C5–H11 2.61, 1.47, 1.08